Calculated barriers (gas phase, electronic energies; closed-shell steps only; machine-learned potential, ±3 kJ/mol)

Reactant: C=CC(N/C=C/CC)OC(F)(F)F
Product: C=C=COC(F)(F)F.CCCC=N
Barrier: 305 kJ/mol

Reactant: C=CC(C#N)N/C=C/CF
Product: N#C/C=C\CC(C=N)CF
Barrier: 139 kJ/mol

Reactant: C=CC(C#N)N/C=C/CF
Product: C=C/C=N/C=C/CF.[C-]#[NH+]
Barrier: 232 kJ/mol

Reactant: C=CC(C#N)N/C=C/CF
Product: C=CC(C#N)/N=C/CCF
Barrier: 267 kJ/mol

Reactant: C=CC(C#N)N/C=C/CF
Product: C=CC=C=N.N=C=CCF
Barrier: 308 kJ/mol

Reactant: C=CC(N/C=C/C(N)=O)OC(C)=O
Product: C=CC(/N=C/CC(N)=O)OC(C)=O
Barrier: 276 kJ/mol

Reactant: C=CC(N/C=C/C(N)=O)OC(C)=O
Product: C=CC(N/C=C/C(N)=O)OC(=C)O
Barrier: 318 kJ/mol

Reactant: C=CCN/C=C/C(C)(C)C
Product: C=CCC(C=N)C(C)(C)C
Barrier: 148 kJ/mol

Reactant: C=CCN/C=C/C(C)(C)C
Product: C=CC/N=C/CC(C)(C)C
Barrier: 276 kJ/mol

Reactant: C=CCN/C=C/C(C)(C)C
Product: C[C@@H]1CN=C[C@@H]1C(C)(C)C
Barrier: 298 kJ/mol